Computed activation energies (gas phase, electronic energies; machine-learned potential)

C/[CH:2]=N/C(N=C=O)=[CH2:1]>>C[CH:2]1N=C(N=C=O)[CH2:1]1
formed C1–C2
Ea = 36.5 ± 0.6 kcal/mol

C/C=N/C(N=[C:2]=O)=[CH2:1]>>C/C=N/C1=N[C:2](=O)[CH2:1]1
formed C1–C2
Ea = 41.7 ± 0.6 kcal/mol

C=[C:1](N=[C:2]=O)/[N:3]=[CH:4]/C>>C=[C:1]=N[CH:2]=O.C[C:4]#[N:3]
broken C1–N3, C4–H5; formed C2–H5
Ea = 53.8 ± 0.6 kcal/mol

C=[C:1](/N=[CH:4]/C)[N:2]=C=[O:3]>>C=[C:1]=N[CH:4](C)[O:3]C#[N:2]
broken C1–N2; formed O3–C4
Ea = 54.5 ± 0.6 kcal/mol

C/[CH:4]=[N:3]/C(N=[C:2]=O)=[CH2:1]>>C[CH:4]1[C:2](=O)N=C2[CH2:1][N:3]21
formed C1–N3, C2–C4
Ea = 55.0 ± 2.1 kcal/mol

O=C=NC(/N=C/[CH3:2])=[CH2:1]>>O=C=N/C(=N/C=[CH2:2])[CH3:1]
broken C2–H3; formed C1–H3
Ea = 62.5 ± 0.6 kcal/mol